OCN=C=S with 5 partners: lowest calculated barriers found (electronic energies, gas phase; relative to the pair in contact; products in contact; ±0.5 kcal/mol)

acetaldehyde enolate: C=CO.[O-]CN=C=S, barrier 0.4 kcal/mol, ΔE 0.0 kcal/mol
acetylium: CC(=O)N(C#[S+])CO, barrier 0.7 kcal/mol, ΔE -9.1 kcal/mol
methanethiolate: CS/C([S-])=N\CO, barrier 5.8 kcal/mol, ΔE -5.7 kcal/mol
cyanide: C=O.N#C[S-].[C-]#[NH+], barrier 9.4 kcal/mol, ΔE +3.9 kcal/mol
borohydride: B.OC/N=C/[S-], barrier 13.8 kcal/mol, ΔE +11.7 kcal/mol